Isomers, calculated energies in kJ/mol (gas phase, electronic energies; best shapes found; ±2 kJ/mol)

CP(C)NC(N)=O  0
CP(C)/N=C(\N)O  51
CP(C)OC(=N)N  57
CP(C)NC(=N)O  68
CP(C)[NH2+]C(=N)[O-]  147

CC(F)/C=C1\CCO1  0
CC(F)C#CCCO  31
CC=C=C(F)CCO  43

CC/C(=N\C)N(N)C=N  0
CC/C(NC)=[NH+]/[N-]C=N  7
CCC1(NC)NN1C=N  82
CCC1(NC)[N-]N1C=[NH2+]  180

NC1=CC(O)CC1  0
CC/C(N)=C\C=O  9
C=C(N)CCC=O  31
N[C@]12CC[C@H](C1)O2  65
N[C@H]1CC[C@@H]2O[C@H]12  71
CCC(O)C=C=N  100

CS(=O)Cc1ccco1  0
C[S+](O)[CH-]c1ccco1  105
[CH2-][S+](O)Cc1ccco1  123
C[S+]1C=C2[CH-]CC(O2)O1  295

CONC1(C#N)CNCN1  0
C=NCC(N)(C#N)NOC  25
C=NCN=C=C(N)NOC  175